Calculated reaction energies (electronic energies, gas phase; reactants and products apart; ±1.1 kcal/mol)

From C=CO.COS(=O)(=O)OCc1cccs1
  COS(=O)(=O)OCC1(CC=O)CC=CS1   reaction energy -11.4 kcal/mol
  C=COS(=O)(O)(OC)OCc1cccs1   reaction energy 45.4 kcal/mol
  O=S(=O)(OCC[CH-][OH2+])OCc1cccs1   reaction energy 57.7 kcal/mol

* * *

From COS(=O)(=O)OCC(C)(C)C.O
  COS(=O)(O)(O)OCC(C)(C)C   reaction energy 43.7 kcal/mol
  CC(C)(C)COS(=O)(=O)O.CO   reaction energy 3.9 kcal/mol